Loss of hydrogen sulfide, calculated reaction energy and barrier (gas phase, no zero-point energy; products apart; closed-shell steps only; ±0.6 kcal/mol)

reaction energy, barrier in kcal/mol
- C=C(N)C(N)S → C=C(N)C=N.S: 14.3, 37.7
- CC(CO)CCS → C=CC(C)CO.S: 19.0, 73.1
- CC(C)ONC(O)S → CC(C)ONC=O.S: 1.7, 33.0
- C/C(O)=C1\CC(S)(Cl)O1 → C/C(O)=C1\C=C(Cl)O1.S: 32.0, 68.6
- CC1=CCNC1(O)S → CC1=CCNC1=O.S: -9.1, 18.3
- O=C(S)C1CNC1 → O=C=C1CNC1.S: 36.7, 67.4